Computed reactions, easiest found (electronic energies, gas phase; products apart; machine-learned potential, ±3 kJ/mol)

Start: C=NC(NN(C)[SiH3])OC
- C/N=C/NN(C)[SiH3].C=O: Ea = 163 kJ/mol, energy change 24 kJ/mol  (loss of formaldehyde)
- C=N/C=N\N(C)[SiH3].CO: Ea = 224 kJ/mol, energy change 41 kJ/mol  (loss of methanol)
- C=N.CO/C=N/N(C)[SiH3]: Ea = 235 kJ/mol, energy change 45 kJ/mol
- C=NC(N[SiH2]NC)OC: Ea = 248 kJ/mol, energy change -217 kJ/mol
- C=N/C=N/N(C)[SiH3].CO: Ea = 257 kJ/mol, energy change 52 kJ/mol  (loss of methanol)
- C=NC([NH2+]N(C)[SiH2-])OC: Ea = 260 kJ/mol, energy change 200 kJ/mol  ([1,3] hydrogen shift)
- C=N[C-](N[NH+](C)[SiH3])OC: Ea = 279 kJ/mol, energy change 276 kJ/mol  ([1,3] hydrogen shift)
- C=NC(=N)OC.CN[SiH3]: Ea = 353 kJ/mol, energy change -83 kJ/mol